Calculated relative energies of isomers, kcal/mol (gas phase, electronic energies; best shapes found; ±0.5 kcal/mol)

CS(=O)(=O)C=C=O < O=C1CS(=O)(=O)C1 < CC(=O)C=S(=O)=O < CS(=O)(O)=C=C=O < C=S1(=O)CC(=O)O1 < C=S(=O)(O)C=C=O < O=CC=S1(=O)CO1
0.0, 0.3, 10.1, 29.3, 33.4, 48.4, 62.6